Isomers by computed energy, eV (electronic energies, gas phase; best shapes found; machine-learned potential, ±0.018 eV)

FC1C=CCN1  0.00
FC1=CCNC1  0.43
C=NCC(=C)F  0.85
C=NC/C=C/F  0.99

C/C(O)=C\[N+](=O)[O-]  0.00
CC(=O)/C=[N+](\[O-])O  0.01
C/C(O)=C\ON=O  0.17
C=C(O)/C=[N+](/[O-])O  0.54
CC1(O)C=[N+]([O-])O1  0.77
CC(O)=C=[N+]([O-])O  1.62

C/C(O)=C\[SiH2]Cl  0.00
O=C(C[SiH3])CCl  1.45
O/C(=C/[SiH3])CCl  1.84
C=C(O)C([SiH3])Cl  1.96

COC(=O)CC(=O)CC=O  0.00
COC(=O)/C=C(/O)CC=O  0.23
COC(=O)/C=C(O)\C=C/O  0.27
COC1=CC(O)CC(=O)O1  0.46
COC(=O)[C@@H]1C(=O)C[C@H]1O  0.48
CO/C(O)=C\C(=O)CC=O  0.91
COC(O)=C=C(O)CC=O  2.16